Isomers, calculated energies in kJ/mol (gas phase, no zero-point energy; best shapes found; from a machine-learned potential)

CC1C=C2C=CC=C2O1  0
CC1CC2=C=CC=C2O1  262 ± 9
CC1CC2=C(C=C=C2)O1  269 ± 9
CC1CC2=CC=C=C2O1  287 ± 9

---

O=NOC1OC(=O)CCC1=O  0
O=CC(=O)CCC(=O)ON=O  31 ± 3
O=CC(=O)CCC(=O)[N+](=O)[O-]  86 ± 3

---

O=C1CN=C(Br)C1  0
Oc1c[nH]c(Br)c1  5 ± 2
OC1=CC(Br)=NC1  23 ± 2
C/N=C(/Br)C=C=O  81 ± 2
OC1C=NC(Br)=C1  83 ± 2

---

C=C(C)C(Br)SC(=O)CO  0
C[C@@H]1CO/C(=C/O)S[C@@H]1Br  19 ± 3
CC(CBr)COC(=S)C=O  20 ± 3

---

C#CC(=O)CCC(=O)Cc1ccccc1  0
C#CC1=CCC(O)(Cc2ccccc2)O1  13 ± 3
C1=COC2(Cc3ccccc3)CCC=1O2  169 ± 3

---

CC(O)(CO)P(O)C(=O)S  0
CC(O)(CO)P(O)C(O)=S  2 ± 3
C[C@@]1(O)CO[C@](O)(S)P1O  23 ± 3

---

O=C1C=NSC1=O  0
O=C1SC12C=NO2  265 ± 9
O=C1SN2C=C1O2  565 ± 9

---

C=C(C)C(=O)CCC(N)=O  0
C=CCC(=O)CCC(N)=O  21 ± 3
NC(=O)CCC(=O)C1CC1  26 ± 3
C=C/C=C(\O)CCC(N)=O  50 ± 3
N=C1CCC(O)(C2CC2)O1  80 ± 3
N=C(O)CCC(=O)C1CC1  82 ± 3

---

CCC1=NPSC(C)C1  0
CC[C-]1CC(C)SP=[NH+]1  62 ± 3
C/C=C(/CC(C)S)N=P  153 ± 3
CCC(CC(C)=S)N=P  156 ± 3

---

CC(C)C(C)C(=S)Br  0
C/C(=C(/S)Br)C(C)C  20 ± 2
C[C@@H]1C[C@](S)(Br)[C@H]1C  24 ± 2